Isomers by computed energy, kJ/mol (gas phase, no zero-point energy; best shapes found; from a machine-learned potential, ±3 kJ/mol)

| isomer | energy |
|---|---|
| COCOC(=O)CC(F)(F)F | 0 |
| OC1(CC(F)(F)F)COCO1 | 14 |
| O=C(COCO)CC(F)(F)F | 35 |
| COCOC(=O)C(F)(F)CF | 83 |
| COCO/C(O)=C/C(F)(F)F | 96 |

---

| isomer | energy |
|---|---|
| C[C@@H]1CC[C@@](C)(N)O1 | 0 |
| CCC(C)OC(C)=N | 17 |
| CC(=N)CCC(C)O | 34 |

---

| isomer | energy |
|---|---|
| CP(C)c1ccc(C=O)o1 | 0 |
| CP1C[C@@]12C=C[C@@H](C=O)O2 | 122 |
| CP(C)C(=O)C=C=CC=O | 124 |
| CP(C)C=C=CC(=O)C=O | 130 |

---

| isomer | energy |
|---|---|
| CCC(=N)/C=C\SO | 0 |
| CC/C(=N\O)C1CS1 | 84 |
| CCC(/C=C\S)=N\O | 85 |
| CC/C(=C/C=S)NO | 101 |
| C/C=C(\C=C\S)NO | 148 |
| CCC1(/C=C\S)NO1 | 168 |

---

| isomer | energy |
|---|---|
| Sc1ccc(C2CCC2)o1 | 0 |
| O=C(S)C=C=CC1CCC1 | 91 |
| O/C(=C\C=C=S)C1CCC1 | 100 |

---

| isomer | energy |
|---|---|
| C=NO[SiH2]N=C(C)C | 0 |
| C=N[SiH2]ON=C(C)C | 4 |
| CC1(C)N2CN1[SiH2]O2 | 135 |

---

| isomer | energy |
|---|---|
| CS[C@@H](C)[C@@H](C)C#N | 0 |
| [C-]#[N+][C@H](C)[C@H](C)SC | 89 |
| CS[C@@H](C)[C@]1(C)C=N1 | 171 |

---

| isomer | energy |
|---|---|
| NC1CC(=O)OCN1 | 0 |
| NC1C=C(O)OCN1 | 71 |
| N=C/C=C(/O)OCN | 114 |
| NC(C=C=O)NCO | 116 |

---

| isomer | energy |
|---|---|
| CCOC=C=CC(=O)S | 0 |
| OC1(S)C=C=COCC1 | 64 |
| CCOC#C/C=C(\O)S | 78 |

---

| isomer | energy |
|---|---|
| C[C@@H]1CC(C#N)=N[C@H]1C | 0 |
| C=C1C[C@@H](C#N)N[C@@H]1C | 41 |
| C/C=C(\C)CC(=N)C#N | 65 |
| C=C[C@@]1(C)C[C@@]1(N)C#N | 117 |